Calculated reactions, lowest barriers found (gas phase, no zero-point energy; products apart; ±0.6 kcal/mol)

reactant: FCC#CC1NCO1
product: C=O.N=CC#CCF
barrier: 37.1 kcal/mol
reaction energy: 0.2 kcal/mol

reactant: FCC#CC1NCO1
product: C=N.O=CC#CCF
barrier: 40.5 kcal/mol
reaction energy: 0.6 kcal/mol

reactant: FCC#CC1NCO1
product: O=CNC=C=CCF
barrier: 53.0 kcal/mol
reaction energy: -42.2 kcal/mol

* * *

reactant: C/C(C=O)=C\C=C=N
product: C=C(C=O)/C=C\C=N
barrier: 37.8 kcal/mol
reaction energy: 1.0 kcal/mol

reactant: C/C(C=O)=C\C=C=N
product: CC1(C=O)C=CC1=N
barrier: 42.9 kcal/mol
reaction energy: 7.0 kcal/mol

reactant: C/C(C=O)=C\C=C=N
product: CC(C=O)/C=C\C#N
barrier: 45.8 kcal/mol
reaction energy: -15.9 kcal/mol

reactant: C/C(C=O)=C\C=C=N
product: C=C(C=O)/C=C\[C]N
barrier: 47.4 kcal/mol
reaction energy: 32.7 kcal/mol

reactant: C/C(C=O)=C\C=C=N
product: CC1(C=O)C=C[C]N1
barrier: 47.9 kcal/mol
reaction energy: 19.4 kcal/mol

reactant: C/C(C=O)=C\C=C=N
product: CC(=C=O)/C=C\C=N
barrier: 77.8 kcal/mol
reaction energy: 0.9 kcal/mol

reactant: C/C(C=O)=C\C=C=N
product: N=C1C=CC(C=O)C1
barrier: 82.8 kcal/mol
reaction energy: -17.6 kcal/mol